Lowest calculated barriers found (electronic energies, gas phase; products apart)

# C=CC(=C)C(OC)OC

| product | barrier (kJ/mol) | reaction energy (kJ/mol) | kind |
|---|---|---|---|
| COC(OC)C1=CCC1 | 193 ± 2 | 39 ± 2 | ring closure (ring of 4) |
| C=C/C(C)=C\OC.C=O | 195 ± 2 | 43 ± 2 | loss of formaldehyde |
| C/C=C1\CCOC1OC | 269 ± 8 | -89 ± 2 |  |
| COC/C=C1/CC1OC | 303 ± 2 | 113 ± 2 |  |

---

# CC1(Br)N(O)[SiH2]N1OCN

| product | barrier (kJ/mol) | reaction energy (kJ/mol) | kind |
|---|---|---|---|
| CC1(Br)N(OCN)N1[SiH2]O | 147 ± 3 | -161 ± 3 |  |
| CC1(Br)N(O)[SiH-]N1[OH+]CN | 259 ± 3 | 249 ± 3 | [1,3] hydrogen shift |

---

# CCC(CS)N(C)CC=N

| product | barrier (kJ/mol) | reaction energy (kJ/mol) | kind |
|---|---|---|---|
| C=CN.CC/C(CS)=N/C | 220 ± 3 | 50 ± 3 |  |
| C=CN.C=NC(CC)CS | 249 ± 3 | 63 ± 3 |  |
| C=S.CCCN(C)CC=N | 329 ± 3 | 119 ± 3 |  |
| CCC1CSNCCN1C | 338 ± 3 | -7 ± 3 |  |